Easiest reactions found, calculated (gas phase, no zero-point energy; relative to separate molecules; products in contact; machine-learned potential, ±0.03 eV)

From CN/C(C)=C\Cl.ClC1(Cl)CC=N1

| product | barrier (eV) | reaction energy (eV) | kind |
|---|---|---|---|
| CN[C@@](C)(Cl)[C@H](Cl)[C@@H]1CC(Cl)=N1 | 0.60 | -1.29 |  |
| CNC(C)(CCl)N1C=CC1(Cl)Cl | 1.61 | -0.18 | addition |
| C/[NH+]=C(\C)[C@@H](Cl)[C@]1(Cl)CC=N1.[Cl-] | 2.31 | -0.09 | substitution at carbon |

---

From C=C/C=C\Cl.CP1=CC=1[SiH3]

| product | barrier (eV) | reaction energy (eV) | kind |
|---|---|---|---|
| CP1[C@@H]2[C@@H](Cl)C=CC[C@@]21[SiH3] | 0.81 | -2.37 | [4+3] cycloaddition |
| C[C@@H](/C=C\Cl)[C@H]1C(=[SiH2])P1C | 1.50 | -0.56 | addition |
| CP1=CC=1[SiH2]C/C=C\CCl | 1.54 | -1.31 | addition |
| C/C=C\C(Cl)[SiH2]C1=P(C)=C1 | 1.54 | -1.25 | addition |
| C[C@@H](/C=C\Cl)[C@@H]1C(=[SiH2])P1C | 1.55 | -0.62 | addition |

---

From C=COCBr.O=C1CC=C1F

| product | barrier (eV) | reaction energy (eV) | kind |
|---|---|---|---|
| O=C1C=CC1(F)CCOCBr | 1.54 | -1.23 | addition |
| FC1=C2C[C@@H]1C[C@H](OCBr)O2 | 1.72 | 1.08 | [4+2] cycloaddition |
| FC1=C2C[C@@H]1[C@H](OCBr)CO2 | 2.28 | 1.40 | [4+2] cycloaddition |
| FC1=C2C[C@@H]1[C@@H](OCBr)CO2 | 2.48 | 1.43 | [4+2] cycloaddition |
| O=C1CC=C(F)CC1OCBr | 2.80 | -2.32 |  |